Easiest reactions found, calculated (gas phase, electronic energies; reactants and products apart; closed-shell steps only)

From C#CC=C=C=N.CNc1ncoc1Br

| product | reaction energy (kcal/mol) | barrier (kcal/mol) |
|---|---|---|
| C#CCC(=C=N)C1(Br)OC=N/C1=N\C | -38.2 ± 1.0 | 13.8 ± 1.0 |

From CC(F)(C=O)CF

| product | reaction energy (kcal/mol) | barrier (kcal/mol) |
|---|---|---|
| C=C(C)F.O=CF | +6.9 ± 0.5 | 62.0 ± 0.5 |
| C=C(C=O)CF.F | +11.2 ± 0.5 | 63.9 ± 0.5 |
| C/C(C=O)=C\F.F | +7.9 ± 0.5 | 65.2 ± 0.5 |
| CC(=C=O)CF.F | +12.8 ± 0.5 | 79.5 ± 0.5 |
| O[C@@H]1C[C@]1(F)CF | +21.1 ± 0.5 | 79.8 ± 2.1 |
| C[C@@]1(F)CO[C@H]1F | +9.6 ± 0.5 | 89.2 ± 0.7 |

From FC1CCC1.S=CNS

| product | reaction energy (kcal/mol) | barrier (kcal/mol) |
|---|---|---|
| F[C@@H]1CC[C@H]1[C@@H](S)NS | -10.5 ± 0.6 | 69.1 ± 0.6 |
| F[C@H]1C[C@@H]([C@@H](S)NS)C1 | -12.3 ± 0.6 | 70.0 ± 0.6 |